Reactions found by calculation (gas phase, electronic energies; machine-learned potential)

Br[C:3]1=C[C:2]/1=N/[NH2:1]>>Br/[CH:3]=C/[C:2]N=[NH:1]
broken N1–H4, C2–C3; formed C3–H4
activation energy 1.65 ± 0.02 eV; ΔE -0.78 ± 0.02 eV

Br[C:4]1=C[C:3]/1=[N:2]/[NH2:1]>>Br/[C:4](=C/[C:3]#[N:2])[NH2:1]
broken N1–N2, C3–C4; formed N1–C4
activation energy 1.94 ± 0.02 eV; ΔE -3.53 ± 0.02 eV

* * *

C=C(N=[CH2:1])/C(NC)=[CH:2]/C>>C=C1[N-][CH2:1][CH:2](C)/C1=[NH+]/C
formed C1–C2
activation energy 1.48 ± 0.03 eV; ΔE +0.82 ± 0.09 eV

C=NC(/C(NC)=[CH:2]/C)=[CH2:1]>>C=NC1=C(NC)[CH:2](C)[CH2:1]1
formed C1–C2
activation energy 1.73 ± 0.03 eV; ΔE -0.04 ± 0.03 eV

* * *

O/[CH:1]=C\C=C/[O:2][Cl:3]>>O[CH:1](/C=C/C=[O:2])[Cl:3]
broken O2–Cl3; formed C1–Cl3
activation energy 0.55 ± 0.09 eV; ΔE -2.19 ± 0.02 eV

ClO/[CH:2]=C\C=C/[OH:1]>>ClO[CH2:2]/C=C\C=[O:1]
broken O1–H3; formed C2–H3
activation energy 1.44 ± 0.02 eV; ΔE -0.16 ± 0.02 eV